Calculated reactions, lowest barriers found (electronic energies, gas phase; products apart; from a machine-learned potential, ±2 kJ/mol)

Reactions of C[C@@H](C(=N)N)[C@H](N)CN

| product | barrier (kJ/mol) | reaction energy (kJ/mol) |
|---|---|---|
| CC=C(N)N.N=CCN | 187 | 121 |
| C[C@@H](C#N)[C@H](N)CN.N | 268 | 33 |
| C[C@H]1C(=N)NC[C@H]1N.N | 321 | 17 |
| CC(=C=N)C(N)CN.N | 345 | 147 |


Reactions of CCCC(O)(Cl)C=N

| product | barrier (kJ/mol) | reaction energy (kJ/mol) |
|---|---|---|
| CCCC(=O)C=N.Cl | 160 | 47 |
| CC/C=C(\O)C=N.Cl | 195 | 75 |
| CC/C=C(/O)C=N.Cl | 208 | 65 |
| C=CC.N/C=C(\O)Cl | 291 | 135 |
| CC/C=C(\Cl)C=N.O | 343 | 66 |
| CCCC(Cl)=C=N.O | 389 | 125 |
| C=N.CCCC(=O)Cl | 395 | 58 |
| CCC.N=CC(=O)Cl | 396 | 62 |


Reactions of CCC1(Cl)COC12[BH2-][SH+]2

| product | barrier (kJ/mol) | reaction energy (kJ/mol) |
|---|---|---|
| CCC(Cl)(CO)C1=[S+][BH2-]1 | 131 | -34 |
| C=C(Cl)CC.[O+]#C[BH2-]S | 216 | -74 |
| CCC(Cl)COC1=[S+][BH2-]1 | 254 | -48 |